Computed reactions and their energies (gas phase, no zero-point energy; reactants and products apart; closed-shell steps only)

O=CC(O)OCC#CO

| product | reaction energy (kcal/mol) |
|---|---|
| C=C=CO.O=CC(=O)O | -15.1 ± 0.4 |
| O=CC=O.OC#CCO | 18.2 ± 0.4 |
| OC1=C=CO[C@@H](O)[C@H]1O | -4.0 ± 0.4 |
| C=C=C=O.O=CC(O)O | 0.8 ± 0.4 |
| C=C=C(O)O.O=CC=O | 5.5 ± 0.4 |
| O=C1/C(=C/O)COC1O | -47.1 ± 0.4 |
| O=C=CCOC(O)C=O | -30.6 ± 0.4 |

CC(O)(Br)OCO

| product | reaction energy (kcal/mol) |
|---|---|
| Br.CC(=O)OCO | -4.9 ± 0.6 |
| Br.C=C(O)OCO | 23.2 ± 0.5 |
| C=O.CC(=O)Br.O | 19.8 ± 0.5 |
| CC(=O)Br.OCO | 5.8 ± 0.5 |
| C=O.CC(O)(O)Br | 16.3 ± 0.5 |

C#CC(C)(C)C=C

| product | reaction energy (kcal/mol) |
|---|---|
| C#C.C=C=C(C)C | 36.1 ± 0.3 |
| C=C1C=CC1(C)C | -8.2 ± 0.3 |
| C#C.C=CC(=C)C | 22.9 ± 0.3 |

CC[C@@H](F)O[C@@H](O)C(C)=O

| product | reaction energy (kcal/mol) |
|---|---|
| CC(=O)C=O.CCC(O)F | 14.0 ± 0.7 |
| C/C(O)=C/O.CCC(=O)F | 7.5 ± 0.7 |
| C.CCC(F)OC=O.[C-]#[O+] | 4.6 ± 0.7 |
| C=C(O)[C@H](O)O[C@H](F)CC | 10.8 ± 0.7 |
| C/C=C\F.CC(=O)C(O)O | 23.0 ± 0.7 |
| C[C@@H]1[C@@H](F)O[C@@H](O)[C@]1(C)O | -7.1 ± 0.7 |

NC1=C/C(=C(\O)C(N)O)N1

| product | reaction energy (kcal/mol) |
|---|---|
| N=C(N)C=C=C(O)C(N)O | -9.7 ± 0.7 |
| [NH-]C1=C/C(=C(\O)C(N)O)[NH2+]1 | 21.1 ± 0.7 |

N[C@@H]1C[C@@H]1Br.O/C=C(/O)CO

| product | reaction energy (kcal/mol) |
|---|---|
| OC[C@H](O)[C@H](O)N[C@@H]1C[C@@H]1Br | -29.7 ± 0.8 |